Loss of ammonia, calculated (electronic energies, gas phase; products apart; closed-shell steps only; from a machine-learned potential, ±0.6 kcal/mol)

reaction energy, barrier in kcal/mol
C[C@H]1[C@@H]2[C@@H](N)CN[C@@]21C → C[C@H]1[C@@H]2C=CN[C@]12C.N: 6.9, 70.5
C[C@H](N)[C@@H](Br)N(O)CF → C=CC(Br)N(O)CF.N: 22.0, 77.1
C/N=C(\C)C(N)(O)CBr → C/N=C(\C)C(=O)CBr.N: 12.3, 54.0
N/C=C1/S[C@H](F)[C@H](Cl)[C@H]1N → N.N=CC1=C[C@@H](Cl)[C@@H](F)S1: 16.0, 46.7
CC[C@](C)(N)C[C@@H](C)Cl → C/C=C(\C)CC(C)Cl.N: 14.6, 73.2
NC(O)/C(CF)=N\O → N.O=C/C(CF)=N\O: 13.7, 42.5
CC(C#N)C(CN)CN → C=C(CN)C(C)C#N.N: 14.2, 70.2
C=C1[C@H](N)C[C@@]1(S)[C@H](N)O → C=C1C=C[C@@]1(S)[C@H](N)O.N: 18.5, 70.2
C#CC/N=C(\Cl)OC(Br)ON → C#CC/N=C(\Cl)OC(=O)Br.N: -38.0, 71.6
C#C/C(N)=C(\SC)N(C)N → C#CC(=N)/C(=N/C)SC.N: -8.9, 37.8
N[C@H]1CN[C@@](N)(O)C1 → N.NC1CNC(=O)C1: -5.5, 39.5
C=C=C(O)/C=C(/N)O → C=C=C(O)C=C=O.N: 20.4, 45.1